Calculated start, saddle point and product (gas phase, no zero-point energy; ±0.5 kcal/mol)

CCC(C=O)CC(=O)O → CC[C@H]1CC(=O)O[C@@H]1O

19
reactant, positions in Å
C 0.43 1.16 2.06
C -0.18 1.37 0.68
C 0.18 0.25 -0.31
C -0.07 0.73 -1.71
O -0.70 0.13 -2.55
C -0.57 -1.05 0.00
C 0.11 -2.29 -0.56
O 0.72 -3.06 0.13
O -0.00 -2.48 -1.88
H 1.52 1.18 2.00
H 0.13 0.21 2.49
H 0.12 1.95 2.74
H 0.18 2.32 0.27
H -1.26 1.44 0.75
H 1.27 0.09 -0.24
H 0.36 1.72 -1.96
H -0.62 -1.19 1.08
H -1.58 -0.97 -0.39
H -0.47 -1.72 -2.27

19
transition state, 44 kcal/mol above the reactant
C 0.29 1.56 1.87
C -0.46 1.25 0.58
C 0.24 0.17 -0.23
C -0.44 0.02 -1.59
O 0.15 -0.48 -2.59
C 0.25 -1.22 0.47
C -0.29 -2.05 -0.67
O -1.47 -1.77 -0.98
O 0.55 -2.58 -1.46
H 1.30 1.91 1.66
H 0.36 0.68 2.50
H -0.23 2.34 2.43
H -0.54 2.16 -0.02
H -1.48 0.92 0.80
H 1.26 0.47 -0.46
H -1.34 0.59 -1.80
H 1.25 -1.52 0.79
H -0.44 -1.21 1.32
H 0.59 -1.44 -2.27

19
product, -5 kcal/mol relative to the reactant
C 0.62 1.54 1.75
C -0.30 1.24 0.58
C 0.13 0.02 -0.21
C -0.73 -0.24 -1.44
O -0.40 0.49 -2.57
C 0.06 -1.32 0.51
C -0.16 -2.31 -0.61
O -0.60 -1.65 -1.71
O 0.01 -3.49 -0.60
H 1.64 1.73 1.40
H 0.65 0.71 2.46
H 0.29 2.43 2.29
H -0.34 2.09 -0.10
H -1.32 1.07 0.94
H 1.16 0.16 -0.57
H -1.78 -0.03 -1.25
H 0.94 -1.59 1.09
H -0.81 -1.37 1.17
H 0.52 0.31 -2.78

Changing bonds at start, saddle and product (Å; atoms numbered as listed): O9–H19 0.97, 1.40, 4.41; C4–O8 4.29, 2.15, 1.44; O5–H19 1.88, 1.10, 0.96


CC#CCC(C=O)C1CCC1 → C=C=CC.O=C=CC1CCC1

25
reactant, positions in Å
C 0.21 -0.01 1.23
C -0.21 0.39 -0.20
C -1.05 -0.71 -0.79
O -0.77 -1.37 -1.77
C -0.92 -0.30 2.12
C -1.86 -0.53 2.84
C -2.98 -0.82 3.73
C 1.02 0.79 -1.00
C 2.12 -0.24 -1.34
C 2.34 0.52 -2.67
C 0.93 1.14 -2.50
H 0.80 0.79 1.66
H 0.86 -0.89 1.18
H -0.88 1.25 -0.10
H -1.98 -0.91 -0.24
H -2.66 -0.84 4.77
H -3.76 -0.07 3.63
H -3.42 -1.79 3.49
H 1.49 1.63 -0.48
H 1.69 -1.22 -1.52
H 2.96 -0.32 -0.66
H 2.52 -0.07 -3.56
H 3.12 1.27 -2.57
H 0.80 2.19 -2.76
H 0.18 0.54 -3.00

25
transition state, 68 kcal/mol above the reactant
C 0.28 0.61 1.58
C -0.31 0.68 -0.22
C -1.10 -0.38 -0.64
O -1.57 -1.12 -1.42
C -0.66 0.03 2.43
C -1.75 -0.63 2.17
C -2.76 -1.33 3.02
C 1.01 0.84 -0.97
C 1.92 -0.39 -1.20
C 2.30 0.22 -2.56
C 1.00 1.05 -2.50
H 0.46 1.67 1.70
H 1.21 0.06 1.47
H -0.92 1.57 -0.15
H -1.93 -0.66 1.05
H -2.40 -1.41 4.05
H -3.70 -0.79 3.03
H -2.96 -2.33 2.64
H 1.58 1.63 -0.48
H 1.32 -1.30 -1.33
H 2.71 -0.58 -0.47
H 2.42 -0.46 -3.40
H 3.18 0.85 -2.48
H 1.02 2.07 -2.87
H 0.17 0.52 -2.95

25
product, +22 kcal/mol relative to the reactant
C 1.20 0.56 2.19
C -1.32 0.89 -1.19
C -1.95 -0.26 -1.14
O -2.49 -1.29 -1.09
C 0.15 -0.23 2.22
C -0.89 -1.01 2.27
C -1.47 -1.56 3.54
C 0.17 0.95 -1.40
C 0.97 -0.36 -1.55
C 1.88 0.38 -2.55
C 0.74 1.39 -2.77
H 1.09 1.64 2.24
H 2.20 0.16 2.10
H -1.91 1.78 -1.05
H -1.38 -1.28 1.34
H -0.89 -1.25 4.40
H -2.50 -1.22 3.68
H -1.50 -2.65 3.51
H 0.62 1.54 -0.61
H 0.37 -1.12 -2.07
H 1.40 -0.79 -0.65
H 2.25 -0.17 -3.41
H 2.73 0.83 -2.04
H 1.00 2.44 -2.90
H 0.08 1.07 -3.57

Changing bonds at start, saddle and product (Å; atoms numbered as listed): C1–C2 1.54, 1.90, 4.22; C3–H15 1.10, 1.90, 2.75; C6–H15 3.11, 1.14, 1.08